Easiest calculated reactions found for COC(=O)OCO, by partner (gas phase, no zero-point energy; reactants and products apart; closed-shell steps only; ±0.6 kcal/mol)

| partner | products | barrier (kcal/mol) | reaction energy (kcal/mol) |
|---|---|---|---|
| nitrone | C=O.COC(=O)OCN(C)O | 16.5 | 4.2 |
| ethanol | C=O.CCO.CO.O=C=O | 28.6 | 17.9 |
| hydrogen fluoride | COC(O)(F)OCO | 32.1 | 7.5 |
| hydrogen sulfide | COC(O)(S)OCO | 38.3 | 15.0 |
| phosphine | C=O.COC(=O)O[PH4] | 39.7 | 30.9 |
| hydroxylamine | COC(O)(NO)OCO | 41.0 | 4.6 |